C=C/C=C\C with 10 partners: lowest computed barriers found (gas phase, electronic energies; relative to separate molecules; from a machine-learned potential)

formonitrile oxide: C=C[C@@H]1C=NO[C@@H]1C, barrier 58 ± 2 kJ/mol, ΔE -178 ± 2 kJ/mol
nitrone: C/C=C\C1CON(C)C1, barrier 61 ± 3 kJ/mol, ΔE -112 ± 3 kJ/mol
cyclopentadiene: C/C=C\[C@@H]1C[C@@H]2C=C[C@H]1C2, barrier 80 ± 2 kJ/mol, ΔE -100 ± 2 kJ/mol
diazomethane: C=C[C@@H]1N=NC[C@@H]1C, barrier 82 ± 2 kJ/mol, ΔE -136 ± 2 kJ/mol
methylenetrimethylphosphorane: C=CC1C(C)CP1(C)(C)C, barrier 95 ± 3 kJ/mol, ΔE -40 ± 3 kJ/mol
1,3-butadiene: C/C=C\C1CC=CCC1, barrier 100 ± 2 kJ/mol, ΔE -166 ± 2 kJ/mol
hydrogen bromide: CC/C=C\CBr, barrier 109 ± 2 kJ/mol, ΔE -70 ± 2 kJ/mol
hydrogen cyanide: CC1C=CCC=N1, barrier 133 ± 2 kJ/mol, ΔE -103 ± 2 kJ/mol
silane: CC/C=C\C[SiH3], barrier 150 ± 2 kJ/mol, ΔE -116 ± 2 kJ/mol
phosphine: CC/C=C\CP, barrier 158 ± 9 kJ/mol, ΔE -90 ± 2 kJ/mol